Retro-[4+2] cycloaddition, calculated (gas phase, no zero-point energy; products apart; closed-shell steps only; from a machine-learned potential, ±0.03 eV)

reaction energy, barrier in eV
CC1=C=NCOC1C=N → C=NC#CC.N=CC=O: +0.40, 1.38
C[C@H]1[C@@H]2C=N[C@H]1N=C2 → C#N.CC1C=CN=C1: +0.33, 1.40
CN1C=C=CCC1C#N → C#CC=C.C/N=C\C#N: +0.58, 1.59
CC1NC(Cl)=C(Cl)CO1 → C=C(Cl)C(=N)Cl.CC=O: +0.87, 1.78
CC(C)(N)C1=NCC=CO1 → C=CC=O.CC(C)(N)C#N: +0.60, 1.86
CC1=C=C(S)CCC1 → C=C.C=C(S)C#CC: +0.94, 2.09
CC1CC(=O)C=C(N)O1 → C=CC.NC(=O)C=C=O: +1.21, 2.16
CC1=C=C(S)CCC1 → C=C.C=C(C)C#CS: +1.00, 2.25
C#CCC1=C(C)CCOC1C → C#CC/C(=C\C)C(=C)C.C=O: +1.38, 2.26
C=NN1CCOC(C#N)=C1F → C=C.C=N/N=C(\F)C(=O)C#N: +0.93, 2.33
C=NN1CCOC(C#N)=C1F → C=C.C=N/N=C(/F)C(=O)C#N: +1.09, 2.61
C=C1SC(F)=NN(C)C1=O → C/N=N/C(F)=S.C=C=C=O: +3.29, 3.79